Calculated reactions, lowest barriers found (gas phase, no zero-point energy; closed-shell steps only; ±0.7 kcal/mol)

# CO[C@H]1O[C@H](C)CN[C@@H]1C

| product | barrier (kcal/mol) | reaction energy (kcal/mol) |
|---|---|---|
| C=CCN[C@H](C)[C@H](O)OC | 73.3 | 15.7 |
| C=C[C@@H](OC)O[C@H](C)CN | 77.8 | 20.5 |
| CO/C=C(\C)NCC(C)O | 81.1 | 16.2 |
| C=CO[C@H](OC)[C@@H](C)NC | 116.4 | 23.7 |